Calculated start, saddle point and product (gas phase, electronic energies; ±2 kJ/mol)

C=[OH+].ClC/C=C/CCl → [OH+]=CC(CCl)CCCl (addition)

17
reactant, positions in Å
C 0.447 0.174 0.756
C 0.540 -0.600 -0.359
C 1.506 -0.322 -1.462
Cl 2.790 -1.537 -1.307
C -0.350 -0.143 1.969
Cl -1.393 -1.561 1.782
H 1.069 1.062 0.831
H 0.009 -1.545 -0.390
H 1.055 -0.447 -2.443
H 1.956 0.664 -1.381
H 0.340 -0.332 2.792
H -0.979 0.705 2.241
C -1.048 0.810 -0.741
O -2.088 0.927 0.042
H -1.123 0.158 -1.604
H -0.495 1.730 -0.868
H -2.665 0.151 0.014

17
transition state, 41 kJ/mol above the reactant
C 0.410 0.293 0.658
C 0.123 -0.456 -0.542
C 1.191 -0.496 -1.607
Cl 2.552 -1.447 -0.991
C -0.122 -0.013 2.017
Cl -1.285 -1.333 2.084
H 1.233 1.003 0.623
H -0.391 -1.395 -0.372
H 0.820 -0.968 -2.512
H 1.559 0.499 -1.845
H 0.762 -0.308 2.588
H -0.546 0.868 2.494
C -0.893 0.730 -0.637
O -2.212 0.516 -0.390
H -0.668 1.309 -1.535
H -0.545 1.515 0.149
H -2.418 -0.421 -0.313

17
product, -127 kJ/mol relative to the reactant
C 0.263 0.520 0.786
C 0.093 -0.195 -0.577
C 1.267 0.051 -1.528
Cl 2.725 -0.696 -0.866
C -0.102 -0.311 1.995
Cl -1.861 -0.715 2.026
H 1.323 0.758 0.881
H 0.028 -1.282 -0.407
H 1.086 -0.394 -2.504
H 1.458 1.115 -1.649
H 0.421 -1.262 2.012
H 0.086 0.232 2.914
C -1.178 0.135 -1.261
O -2.296 0.185 -0.706
H -1.209 0.343 -2.329
H -0.279 1.467 0.799
H -2.258 -0.057 0.283

Bond lengths, start to saddle to product (Å; atoms in order): C13–H16 1.08, 1.16, 2.61; C1–H16 2.44, 1.63, 1.09; C2–C13 2.16, 1.56, 1.48


C=C=NC(C)(O)CN → CC#N.CC(=O)CN

18
reactant, positions in Å
C 0.200 2.584 1.885
C -0.041 1.721 0.924
N -0.289 0.965 0.000
C 0.155 -0.442 0.020
C 1.309 -0.564 -0.959
O 0.524 -0.885 1.301
C -1.052 -1.302 -0.363
N -1.663 -1.017 -1.645
H 1.090 3.193 1.853
H -0.502 2.699 2.694
H 1.026 -0.197 -1.942
H 1.614 -1.606 -1.028
H 2.155 0.030 -0.608
H 1.258 -0.349 1.618
H -0.732 -2.343 -0.338
H -1.794 -1.171 0.425
H -1.035 -1.243 -2.404
H -1.874 -0.030 -1.716

18
transition state, 93 kJ/mol above the reactant
C 0.410 1.912 1.983
C -0.131 1.827 0.726
N -0.457 1.321 -0.295
C 0.229 -0.493 0.008
C 1.314 -0.454 -1.029
O 0.611 -0.576 1.246
C -1.065 -1.225 -0.301
N -1.646 -1.050 -1.613
H 1.349 2.442 2.080
H -0.281 2.015 2.809
H 0.934 -0.160 -2.003
H 1.750 -1.453 -1.096
H 2.094 0.237 -0.717
H 0.666 0.450 1.745
H -0.852 -2.286 -0.146
H -1.783 -0.937 0.466
H -1.066 -1.466 -2.328
H -1.727 -0.063 -1.819

18
product, -95 kJ/mol relative to the reactant
C 0.033 2.358 1.805
C -0.457 2.072 0.463
N -0.834 1.820 -0.599
C 0.519 -1.009 0.143
C 1.505 -0.834 -0.981
O 0.799 -0.709 1.287
C -0.846 -1.587 -0.195
N -1.430 -1.220 -1.471
H 0.787 3.140 1.760
H -0.788 2.688 2.434
H 1.182 -0.004 -1.609
H 1.542 -1.726 -1.607
H 2.487 -0.621 -0.573
H 0.469 1.449 2.212
H -0.741 -2.675 -0.155
H -1.519 -1.307 0.614
H -0.889 -1.580 -2.245
H -1.469 -0.212 -1.563

Bond lengths, start to saddle to product (Å; atoms in order): N3–C4 1.48, 1.96, 3.22; O6–H14 0.96, 1.14, 2.37; C1–H14 3.13, 1.50, 1.09